Isomers by computed energy, eV (electronic energies, gas phase; best shapes found; ±0.02 eV)

| isomer | energy |
|---|---|
| C=C=NCCC(C)=O | 0.00 |
| CC1(O)C=C=NCC1 | 1.08 |
| C#CNCCC(=C)O | 1.16 |